Isomers by computed energy, kcal/mol (gas phase, no zero-point energy; best shapes found)

CC1C(=O)CCC1=S < CC1C(=O)CC=C1S < CC1C(O)=CC=C1S < C=C/C(S)=C(/C)C=O < CCC(=O)CC=C=S < C/C=C(S)\C=C/C=O < C[C@@H]1C(=S)[C@H]2C[C@@]12O < C[C@@H]1C(=S)[C@@H]2C[C@]12O
0.0, 1.7 ± 0.6, 11.3 ± 0.6, 20.6 ± 0.6, 21.8 ± 0.6, 23.3 ± 0.6, 39.8 ± 0.6, 40.4 ± 0.6

CC(=O)C(O)C=O < O=CCC(O)C=O < O=C/C(O)=C\CO < O=CCO/C=C\O < O=C[C@@H](O)[C@H]1CO1 < O/C=C(/O)C1CO1 < [CH2-]/[O+]=C\C(O)C=O
0.0, 5.8 ± 0.3, 11.6 ± 0.3, 26.8 ± 0.3, 30.0 ± 0.3, 36.2 ± 0.3, 74.6 ± 0.3

C/C=C(/C)N(P)/C=C/N < CC[C@@]1(C)[C@@H](C=N)N1P < CC/C(C)=[N+]([PH-])/C=C/N < C/C=C(/C)[N+](=P)[CH-]CN
0.0, 4.0 ± 0.6, 12.0 ± 0.6, 13.0 ± 0.6

COC(=S)C(C)CNSS < CO[C@@]1(S)SSNC[C@H]1C < C=C(C)C(S)(OC)SSN
0.0, 0.2 ± 0.7, 14.7 ± 0.7

N/C=C/C(=O)C(N)S < N/C=C/C(=O)C([NH3+])[S-] < NC=C=C(O)C(N)S
0.0, 13.8 ± 0.6, 31.9 ± 0.6

C/C=C1\CCOC1(C)F < OCCC1=CCCC1F < CC(F)=C1CCOCC1 < C=C/C(CCO)=C(\C)F < C=C(F)/C(=C\C)CCO < CC1(F)CC=C1CCO
0.0, 5.1 ± 0.6, 8.3 ± 0.6, 18.4 ± 0.6, 22.4 ± 0.6, 25.6 ± 0.6